Cc1ccc(CCl)cc1 with 5 partners: lowest calculated barriers found (gas phase, electronic energies; relative to the pair in contact; products in contact; ±0.8 kcal/mol)

| partner | products | barrier (kcal/mol) | reaction energy (kcal/mol) |
|---|---|---|---|
| acetaldehyde enolate | C=COCc1ccc(C)cc1.[Cl-] | 12.2 | -23.0 |
| chloride | C=C1C=CC(C)(Cl)C=C1.[Cl-] | 26.9 | 22.9 |
| bromide | C=C1C=CC(C)(Br)C=C1.[Cl-] | 30.7 | 29.7 |
| tert-butyl cation | CC1=CC(C(C)(C)C)C(CCl)=C[CH+]1 | 1.1 | -2.8 |
| methoxide | CO.Cc1ccc([CH-]Cl)cc1 | 4.8 | 0.3 |